Calculated reaction path (gas phase, electronic energies; machine-learned potential, ±3 kJ/mol)

N=C/C=C/c1ccncc1 → C#N.C=Cc1ccncc1 (loss of hydrogen cyanide)

Reactant (Å):
C -0.066 -0.971 -0.250
C 0.810 -1.545 0.592
C 1.058 -2.982 0.569
N 1.867 -3.628 1.318
C -0.401 0.451 -0.325
C -1.368 0.880 -1.231
C -1.689 2.230 -1.303
N -1.118 3.168 -0.546
C -0.189 2.752 0.322
C 0.198 1.430 0.471
H -0.590 -1.613 -0.951
H 1.363 -0.962 1.319
H 0.489 -3.553 -0.164
H 2.339 -2.988 1.960
H -1.870 0.169 -1.875
H -2.441 2.574 -2.001
H 0.268 3.522 0.930
H 0.958 1.178 1.197

Transition state (Å), 307 kJ/mol above it:
C 0.149 -0.965 -0.515
C 1.284 -1.490 0.137
C 1.592 -2.943 0.110
N 1.384 -3.303 1.309
C -0.384 0.350 -0.280
C -1.574 0.749 -0.904
C -2.069 2.025 -0.685
N -1.476 2.930 0.099
C -0.340 2.549 0.695
C 0.237 1.299 0.546
H -0.454 -1.633 -1.120
H 2.161 -0.867 0.290
H 1.914 -3.578 -0.711
H 1.009 -1.770 1.365
H -2.109 0.063 -1.548
H -2.991 2.338 -1.157
H 0.133 3.290 1.328
H 1.154 1.070 1.071

Product (Å), at 43 kJ/mol:
C 0.811 -0.361 -1.409
C 1.985 -0.813 -0.958
C 0.931 -2.675 1.847
N 1.407 -2.019 2.666
C -0.168 0.414 -0.635
C -1.304 0.915 -1.267
C -2.225 1.657 -0.537
N -2.098 1.924 0.764
C -1.008 1.436 1.368
C -0.029 0.690 0.728
H 0.537 -0.554 -2.439
H 2.648 -1.365 -1.608
H 0.493 -3.273 1.081
H 2.320 -0.638 0.054
H -1.469 0.736 -2.321
H -3.108 2.056 -1.021
H -0.915 1.653 2.423
H 0.814 0.328 1.295

Changing bonds at start, saddle and product (Å; atoms numbered as listed): C2–C3 1.46, 1.48, 3.53; N4–H14 1.02, 1.58, 3.09; C2–H14 2.51, 1.29, 1.08


N#CC/C=C/C=N/[N+](=O)[O-] → N#C/C=C/CC#N.O=NO

Reactant (Å):
C -0.465 0.955 -0.204
C -0.204 -0.177 0.459
C 0.411 -1.303 -0.214
N 0.646 -2.370 0.453
C -1.112 2.151 0.430
C -0.303 3.358 0.246
N 0.345 4.300 0.087
N 1.279 -3.405 -0.374
O 1.543 -4.406 0.245
O 1.484 -3.202 -1.556
H -0.210 1.035 -1.254
H -0.437 -0.291 1.510
H 0.669 -1.229 -1.267
H -2.089 2.332 -0.022
H -1.266 1.985 1.495

Transition state (Å), 169 kJ/mol above it:
C -0.469 0.839 -0.074
C -0.318 -0.137 0.823
C 0.298 -1.405 0.465
N 0.553 -2.439 1.046
C -1.120 2.151 0.256
C -0.231 3.278 -0.037
N 0.481 4.155 -0.278
N 1.400 -3.354 -0.675
O 1.890 -4.418 -0.897
O 1.280 -2.456 -1.558
H -0.120 0.703 -1.090
H -0.649 -0.021 1.848
H 0.728 -1.627 -0.760
H -2.027 2.277 -0.337
H -1.404 2.187 1.307

Product (Å), at -90 kJ/mol:
C -0.724 1.443 0.068
C -0.503 0.369 0.829
C 0.123 -0.801 0.298
N 0.627 -1.752 -0.121
C -1.400 2.677 0.587
C -0.569 3.866 0.383
N 0.098 4.794 0.211
N 2.069 -4.979 -0.772
O 2.529 -5.901 -1.338
O 1.792 -3.932 -1.650
H -0.418 1.444 -0.971
H -0.786 0.337 1.872
H 1.421 -3.245 -1.068
H -2.344 2.834 0.061
H -1.624 2.579 1.648

Bond lengths, start to saddle to product (Å; atoms in order): C3–H13 1.09, 1.32, 3.09; N4–N8 1.47, 2.13, 3.59; O10–H13 2.15, 1.28, 0.97


N=C/C=C/B(O)O → N/C=C\C1OB1O

Reactant (Å):
C -0.409 -0.317 0.236
C 0.496 0.508 -0.314
C 1.202 0.229 -1.578
N 0.931 -0.803 -2.279
B -1.129 -0.032 1.600
O -1.293 1.221 2.104
O -1.626 -1.036 2.373
H -0.599 -1.237 -0.311
H 0.770 1.436 0.180
H 1.961 0.955 -1.872
H 1.515 -0.828 -3.110
H -0.996 1.904 1.503
H -1.473 -1.904 2.000

Transition state (Å), 188 kJ/mol above it:
C -0.807 0.640 -0.166
C 0.476 1.009 -0.497
C 1.233 -0.025 -1.119
N 0.791 -1.238 -0.912
B -1.168 0.084 1.288
O -1.782 0.648 2.366
O -0.657 -1.126 1.166
H -1.260 -0.004 -0.919
H 1.027 1.785 0.022
H 2.192 0.128 -1.602
H 1.330 -2.005 -1.283
H -2.088 1.534 2.176
H 0.063 -1.335 0.012

Product (Å), at 130 kJ/mol:
C -0.884 0.390 0.008
C 0.454 0.770 -0.486
C 1.276 -0.135 -1.037
N 0.955 -1.469 -1.205
B -1.297 0.396 1.465
O -1.746 0.922 2.616
O -0.868 -0.797 1.057
H -1.617 0.134 -0.751
H 0.789 1.791 -0.383
H 2.250 0.158 -1.404
H 1.735 -2.085 -1.342
H -1.987 1.845 2.535
H 0.287 -1.826 -0.539

Bond lengths, start to saddle to product (Å; atoms in order): O7–H13 0.96, 1.38, 2.22; C1–O7 2.56, 2.22, 1.58; N4–H13 5.03, 1.18, 1.01